Isomers by computed energy, kcal/mol (electronic energies, gas phase; best shapes found; ±0.6 kcal/mol)

CC1=CC(=CF)C=C1C  0.0
CC1=C(C)C(C#CF)C1  61.0
CC1=C(C)[C@H]2/C(=C/F)[C@@H]12  61.5
C=C1[C@H]2[C@@H]3[C@@]2(CF)[C@]13C  71.7

NC[C@@]12COC[C@@H](CO1)C2  0.0
NCC1=CC(CO)COC1  9.7
C=C(CN)CC(C=O)CO  12.9